Calculated reactions, lowest barriers found (gas phase, electronic energies; products apart)

# C=C[C@@](Cl)(NC)[C@H](C)CC#N
  C=C/C(=N/C)C(C)CC#N.Cl   barrier 17.3 ± 0.8 kcal/mol; energy change +16.7 ± 0.8 kcal/mol
  C=C[C@]1(Cl)[C@H](C)CC(=N)N1C   barrier 67.7 ± 0.8 kcal/mol; energy change -10.8 ± 0.8 kcal/mol
  C=C/C(Cl)=N/C.CCCC#N   barrier 109.0 ± 0.8 kcal/mol; energy change +13.3 ± 0.8 kcal/mol
# CC1OC=C(CN)O1
  C[C@@H]1O[C@@]1(C=O)CN   barrier 53.5 ± 0.6 kcal/mol; energy change +7.0 ± 0.6 kcal/mol
  CC1=[O+][C-](CN)CO1   barrier 71.1 ± 0.6 kcal/mol; energy change +45.4 ± 2.1 kcal/mol
  C=COC(C=O)CN   barrier 75.3 ± 0.6 kcal/mol; energy change +8.6 ± 0.6 kcal/mol
  CCO/C(C=O)=C\N   barrier 82.4 ± 2.1 kcal/mol; energy change -4.7 ± 0.6 kcal/mol